Easiest reactions found, calculated (gas phase, no zero-point energy; products apart; closed-shell steps only; ±0.5 kcal/mol)

Reactant: NCC(O)C(Cl)Cl
Product: C=N.Cl.O/C=C\Cl
Barrier: 62 kcal/mol
Reaction energy: 39 kcal/mol

Reactant: NCC(O)C(Cl)Cl
Product: Cl.NC/C(O)=C/Cl
Barrier: 62 kcal/mol
Reaction energy: 12 kcal/mol

Reactant: NCC(O)C(Cl)Cl
Product: Cl.NCC(Cl)C=O
Barrier: 62 kcal/mol
Reaction energy: 9 kcal/mol

Reactant: NCC(O)C(Cl)Cl
Product: ClCCl.NCC=O
Barrier: 95 kcal/mol
Reaction energy: 19 kcal/mol

Reactant: NCC(O)C(Cl)Cl
Product: CN.O=CC(Cl)Cl
Barrier: 97 kcal/mol
Reaction energy: 23 kcal/mol